Calculated start, saddle point and product (gas phase, no zero-point energy; ±0.4 kcal/mol)

CO[C@@H](C)O[C@@H](O)OC → CC=O.CO.COC=O

Start (Å)
C -1.3 -0.4 1.9
O -0.0 -0.6 1.3
C 0.6 0.5 0.8
C 1.5 1.2 1.9
O 1.4 0.2 -0.2
C 0.7 -0.4 -1.3
O 0.5 -1.7 -1.1
O -0.4 0.3 -1.6
C -1.1 -0.1 -2.8
H -1.3 0.3 2.7
H -1.7 -1.3 2.2
H -2.0 0.0 1.1
H -0.2 1.2 0.5
H 2.3 0.4 2.1
H 1.9 2.1 1.5
H 0.9 1.4 2.8
H 1.4 -0.3 -2.2
H 0.2 -1.8 -0.2
H -1.4 -1.1 -2.7
H -0.4 0.0 -3.6
H -1.9 0.5 -2.9

Saddle point (Å), 34.6 kcal/mol above the start
C -0.9 -1.3 2.2
O 0.3 -1.0 1.4
C 0.4 0.7 0.7
C 0.8 1.5 1.9
O 1.2 0.6 -0.2
C 0.6 -0.3 -1.4
O -0.2 -1.2 -1.0
O -0.0 0.7 -2.1
C -0.6 0.2 -3.3
H -0.7 -0.9 3.2
H -1.1 -2.3 2.3
H -1.7 -0.8 1.8
H -0.7 0.7 0.5
H 1.9 1.3 2.2
H 0.8 2.6 1.7
H 0.2 1.3 2.8
H 1.5 -0.6 -1.9
H 0.1 -1.3 0.5
H -1.4 -0.4 -3.1
H 0.1 -0.3 -4.0
H -1.0 1.1 -3.9

Product (Å), 0.8 kcal/mol from the start
C -1.4 -1.5 1.9
O -0.5 -0.6 1.5
C 1.1 1.8 1.4
C 1.8 1.5 2.7
O 1.6 1.7 0.3
C 0.2 0.1 -2.0
O -0.5 -0.6 -1.4
O 0.2 0.1 -3.3
C -0.8 -0.7 -4.0
H -1.5 -1.5 3.0
H -1.2 -2.5 1.6
H -2.4 -1.3 1.5
H 0.0 2.2 1.5
H 2.8 1.1 2.5
H 1.8 2.3 3.3
H 1.2 0.7 3.2
H 1.0 0.7 -1.6
H -0.5 -0.6 0.5
H -1.8 -0.3 -3.7
H -0.7 -1.7 -3.7
H -0.6 -0.6 -5.0

Changing bonds at start, saddle and product (Å; atoms numbered as listed): O2–C3 1.42, 1.89, 2.83; O5–C6 1.39, 1.66, 3.16; O7–H18 0.97, 1.50, 1.88; O2–H18 1.97, 1.03, 0.97


C=C(CC)C(N)Br → C=C(C=[NH2+])CC.[Br-] (dissociation)

Start (Å)
C -0.2 1.1 -1.5
C -0.2 0.4 -0.4
C -1.4 -0.4 0.0
C -1.1 -1.8 0.3
C 1.0 0.4 0.5
N 2.1 1.1 0.0
Br 0.5 0.9 2.4
H -1.0 1.2 -2.2
H 0.7 1.7 -1.9
H -1.8 0.1 0.9
H -2.1 -0.3 -0.8
H -2.0 -2.4 0.5
H -0.6 -2.3 -0.5
H -0.4 -1.9 1.2
H 1.3 -0.7 0.6
H 2.9 1.0 0.6
H 1.9 2.1 -0.0

Saddle point (Å), 22.5 kcal/mol above the start
C -0.2 1.2 -1.5
C -0.1 0.4 -0.5
C -1.3 -0.4 -0.0
C -1.0 -1.9 0.3
C 1.2 0.1 0.1
N 2.0 1.1 0.3
Br 0.0 1.7 2.4
H -1.1 1.4 -2.1
H 0.7 1.8 -1.9
H -1.7 0.1 0.9
H -2.1 -0.4 -0.8
H -1.9 -2.4 0.6
H -0.5 -2.4 -0.5
H -0.3 -2.0 1.2
H 1.5 -0.9 0.3
H 2.9 0.9 0.7
H 1.6 2.0 0.5

Product (Å), 10.3 kcal/mol from the start
C -0.8 1.4 -0.6
C -0.4 0.2 0.1
C -1.2 -1.0 -0.0
C -0.5 -2.1 -0.9
C 0.7 0.2 0.9
N 1.6 1.1 1.1
Br 1.9 3.8 -0.2
H -1.7 1.4 -1.2
H -0.2 2.3 -0.5
H -1.4 -1.4 1.0
H -2.2 -0.8 -0.5
H -1.1 -3.0 -0.9
H -0.4 -1.7 -1.9
H 0.5 -2.3 -0.5
H 0.9 -0.8 1.5
H 2.4 0.9 1.7
H 1.6 2.1 0.6

Bond lengths, start to saddle to product (Å; atoms in order): C5–Br7 2.06, 3.06, 3.96